Computed reactions, easiest found (electronic energies, gas phase; products apart; closed-shell steps only; from a machine-learned potential)

O=C[C@@H]1C(=O)N[C@@H]1[C@H]1CO1

| product | barrier (kJ/mol) | reaction energy (kJ/mol) |
|---|---|---|
| N=CC1CO1.O=C=CC=O | 217 ± 3 | 120 ± 3 |
| O=CC[C@H]1NC(=O)[C@H]1C=O | 245 ± 9 | -97 ± 3 |

O=C1CC(O)N1

| product | barrier (kJ/mol) | reaction energy (kJ/mol) |
|---|---|---|
| C=CO.N=C=O | 183 ± 2 | 51 ± 2 |
| C=C=O.N=CO | 217 ± 2 | 103 ± 2 |
| C=C(O)NC=O | 225 ± 2 | -9 ± 2 |
| O.O=C1CC=N1 | 267 ± 2 | 120 ± 2 |
| OC1=NC(O)C1 | 270 ± 2 | 68 ± 2 |
| CC(O)N=C=O | 428 ± 2 | -33 ± 2 |

C=CC[C@@H]1NC(=O)[C@H]1CF

| product | barrier (kJ/mol) | reaction energy (kJ/mol) |
|---|---|---|
| C=CC/C=C/CF.N=C=O | 209 ± 3 | 50 ± 3 |
| C=CC/C=[NH+]/C([O-])=C/CF | 218 ± 3 | 129 ± 3 |
| C=CC.O=C1N=CC1CF | 244 ± 3 | 154 ± 3 |
| C=CC.O=C1NC=C1CF | 259 ± 3 | 198 ± 3 |
| C=CC[C@@H]1N=C(O)[C@H]1CF | 272 ± 3 | 68 ± 3 |
| C=CCC(N)C(=C=O)CF | 335 ± 3 | 72 ± 3 |
| C=CCC(CCF)N=C=O | 421 ± 3 | -31 ± 3 |

C=C(C)[C@@H]1NC(=O)[C@H]1c1cccs1

| product | barrier (kJ/mol) | reaction energy (kJ/mol) |
|---|---|---|
| CC1=CN/C(=C\c2cccs2)OC1 | 223 ± 4 | 35 ± 4 |
| C=C(C)/C=C/c1cccs1.N=C=O | 225 ± 4 | 17 ± 4 |
| C=C(C)C=N.O=C=Cc1cccs1 | 229 ± 4 | 139 ± 4 |

NC(=O)[C@@H]1C(=O)N[C@H]1c1ccco1

| product | barrier (kJ/mol) | reaction energy (kJ/mol) |
|---|---|---|
| N=C(O)[C@@H]1C(=O)N[C@H]1c1ccco1 | 203 ± 4 | 59 ± 4 |
| NC(=O)[C@@H]1C(O)=N[C@H]1c1ccco1 | 276 ± 4 | 78 ± 4 |
| N=C=O.O=C1CC(c2ccco2)N1 | 367 ± 4 | 81 ± 4 |
| NC(=O)CC(=O)/N=C\c1ccco1 | 506 ± 4 | 16 ± 4 |

CC[C@@H]1C(=O)N[C@@H]1SC

| product | barrier (kJ/mol) | reaction energy (kJ/mol) |
|---|---|---|
| CC/C=C\SC.N=C=O | 169 ± 3 | 41 ± 3 |
| CCC=C=O.CSC=N | 234 ± 3 | 132 ± 3 |
| CCC1C=NC1=O.CS | 258 ± 3 | 142 ± 3 |
| CCC(C=N)C(=O)SC | 259 ± 3 | -6 ± 3 |
| CC[C@@H]1C(O)=N[C@@H]1SC | 262 ± 3 | 61 ± 3 |
| CCC(=C=O)C(N)SC | 337 ± 3 | 69 ± 3 |
| CC[C@@H]1C(=O)CS[C@H]1N | 358 ± 3 | -38 ± 3 |
| CC[C@H]1[C@@H](SC)N1C=O | 393 ± 3 | 82 ± 3 |
| CCCC(=O)/N=C/SC | 496 ± 3 | -9 ± 3 |

CO[C@@H]1NC(=O)[C@H]1P(C)C

| product | barrier (kJ/mol) | reaction energy (kJ/mol) |
|---|---|---|
| CO/C=C/P(C)C.N=C=O | 176 ± 3 | 44 ± 3 |
| CO.CP(C)C1C=NC1=O | 258 ± 3 | 135 ± 3 |
| CO[C@@H]1N=C(O)[C@H]1P(C)C | 266 ± 3 | 70 ± 3 |
| COC1NC(O)=C1P(C)C | 368 ± 3 | 119 ± 3 |

O=C1NCC1c1ccc(Cl)cc1

| product | barrier (kJ/mol) | reaction energy (kJ/mol) |
|---|---|---|
| C=Cc1ccc(Cl)cc1.N=C=O | 220 ± 4 | 31 ± 4 |
| C=N.O=C=Cc1ccc(Cl)cc1 | 244 ± 4 | 152 ± 4 |
| OC1=NCC1c1ccc(Cl)cc1 | 268 ± 4 | 65 ± 4 |
| O=CN1CC1c1ccc(Cl)cc1 | 402 ± 4 | 81 ± 4 |

N#Cc1ccc([C@@H]2NC(=O)[C@@H]2CCl)cc1

| product | barrier (kJ/mol) | reaction energy (kJ/mol) |
|---|---|---|
| N#Cc1ccc([C@@H]2N=C(O)[C@@H]2CCl)cc1 | 272 ± 4 | 64 ± 4 |
| N#Cc1ccc(C(N)C(=C=O)CCl)cc1 | 353 ± 4 | 70 ± 4 |
| N#CC1=C[C@H]2C(=CC1)[C@@H]1NC(=O)[C@@H]1[C@H]2Cl | 402 ± 9 | 63 ± 4 |
| N#Cc1ccc([C@H]2[C@@H](CCl)N2C=O)cc1 | 421 ± 9 | 101 ± 4 |

O=C1CC(Cc2ccccc2)N1

| product | barrier (kJ/mol) | reaction energy (kJ/mol) |
|---|---|---|
| C=CCc1ccccc1.N=C=O | 214 ± 4 | 54 ± 4 |
| C=C=O.N=CCc1ccccc1 | 240 ± 4 | 148 ± 4 |
| NC(C=C=O)Cc1ccccc1 | 345 ± 4 | 69 ± 4 |
| O=C1C[C@@H]2CC3=CC=CC[C@H]3N12 | 384 ± 4 | 100 ± 4 |

C=C(C)[C@@H]1C(=O)N[C@@H]1SC

| product | barrier (kJ/mol) | reaction energy (kJ/mol) |
|---|---|---|
| C=C(C)/C=C\SC.N=C=O | 177 ± 3 | 28 ± 3 |
| C=C(C)[C@@H]1C(O)=N[C@@H]1SC | 264 ± 3 | 60 ± 3 |
| CS/C=N/C(=O)C=C(C)C | 278 ± 3 | -23 ± 3 |
| C=C(C)C(=C=O)C(N)SC | 319 ± 3 | 53 ± 3 |
| C=C=C.CSC1C=C(O)N1 | 386 ± 3 | 285 ± 3 |
| C=C(C)CC(N=C=O)SC | 392 ± 3 | -33 ± 3 |

N#CC[C@@H]1NC(=O)[C@@H]1c1cccs1

| product | barrier (kJ/mol) | reaction energy (kJ/mol) |
|---|---|---|
| N#CC/C=[NH+]\C([O-])=C\c1cccs1 | 194 ± 9 | 167 ± 4 |
| N#CC/C=C\c1cccs1.N=C=O | 228 ± 4 | 44 ± 4 |
| N#C/C=C/N/C(O)=C/c1cccs1 | 281 ± 4 | 58 ± 4 |
| C=C=N.O=C1N=CC1c1cccs1 | 293 ± 4 | 266 ± 4 |
| N#CCC(Cc1cccs1)N=C=O | 414 ± 4 | -29 ± 4 |